Isomers, calculated energies in eV (electronic energies, gas phase; best shapes found; ±0.03 eV)

N[C@H]1CSC[C@@H]2C[SiH2]N21 < NC1CSCC(C[SiH3])=N1 < NC1CSC/C(=C/[SiH3])N1 < N=CCSCC(=N)C[SiH3] < C=C(C[SiH3])NC(N)C=S
0.00, 0.61, 0.67, 1.22, 1.56

---

CS(=O)C(NS)C(=O)O < C[S+](O)/C(NS)=C(\[O-])O < [CH2-][S+](O)C(NS)C(=O)O < [CH2-][S+]1OC(O)(O)C1NS
0.00, 0.65, 1.30, 1.49

---

C=C1O[C@H](C)[C@@]1(C)Cl < C#C[C@](C)(Cl)[C@@H](C)O < CC(=C=CCl)C(C)O < C#C[C@H](CCl)[C@@H](C)O
0.00, 0.44, 0.46, 0.49

---

NC(C(=O)O)C(F)F < NC(=C(O)O)C(F)F < OC1(O)NC1C(F)F
0.00, 0.73, 1.56